Calculated reactions, lowest barriers found (gas phase, no zero-point energy; products apart; closed-shell steps only; machine-learned potential)

C=C/C(F)=C(\C)Br
- C=C(Br)/C(F)=C\C: activation energy 1.80 ± 0.02 eV, reaction energy +0.15 ± 0.02 eV
- CC1(Br)CC=C1F: activation energy 1.87 ± 0.02 eV, reaction energy +0.28 ± 0.02 eV
- Br.C=C=C(F)C=C: activation energy 3.38 ± 0.02 eV, reaction energy +1.54 ± 0.02 eV
- C=C[C@]1(F)C[C@@H]1Br: activation energy 3.47 ± 0.02 eV, reaction energy +0.57 ± 0.02 eV
- C=C=C=C(C)Br.F: activation energy 3.81 ± 0.02 eV, reaction energy +1.44 ± 0.02 eV

CSC#C[C@H]1OCC[C@H](C)O1
- CSC=C=COCCC(C)=O: activation energy 2.50 ± 0.03 eV, reaction energy -0.08 ± 0.03 eV
- CS[C]/C=C1\OCCC(C)O1: activation energy 3.01 ± 0.03 eV, reaction energy +0.77 ± 0.03 eV
- CC(=C=S)[C@H]1OCC[C@H](C)O1: activation energy 3.03 ± 0.09 eV, reaction energy -0.66 ± 0.03 eV
- C=C[C@H](C)O[C@H](O)C#CSC: activation energy 3.57 ± 0.03 eV, reaction energy +0.55 ± 0.03 eV